Easiest reactions found, calculated (gas phase, electronic energies; reactants and products apart; from a machine-learned potential, ±0.6 kcal/mol)

{"reactant": "BO.COCO", "reactions_kcal_mol": [{"product": "COCOBO.[H][H]", "barrier": 25.9, "reaction_energy": -27.9}]}


{"reactant": "N#CC(=C=O)N=C1CC1", "reactions_kcal_mol": [{"product": "C=C1CC(=O)C(C#N)=N1", "barrier": 31.2, "reaction_energy": -44.5, "type": "[1,5] shift of a group"}, {"product": "C=C/C=N\\C(=C=O)C#N", "barrier": 79.9, "reaction_energy": -17.4}, {"product": "N#C/C(C=O)=N\\C1=CC1", "barrier": 82.8, "reaction_energy": 16.8, "type": "[1,5] hydrogen shift"}]}


{"reactant": "C#CCCOC.C=C/C=C/OC", "reactions_kcal_mol": [{"product": "COCCC1=CC(OC)C=CC1", "barrier": 28.1, "reaction_energy": -53.0, "type": "[4+2] cycloaddition"}]}